Loss of methanol, calculated barrier and reaction energy (gas phase, no zero-point energy; products apart; closed-shell steps only; from a machine-learned potential)

barrier, reaction energy in kcal/mol
CCC#CCC(O)OC>>CCC#CCC=O.CO  44.5 ± 0.4  15.0 ± 0.4
C=C(F)SC(N)(NN)OC>>C=C(F)S/C(N)=N\N.CO  51.4 ± 0.7  9.1 ± 0.7
CO/C(N)=C\C(N)=S>>CO.N=C=CC(N)=S  56.8 ± 0.6  27.6 ± 0.6
C=C(C)SNCOC>>C=NSC(=C)C.CO  58.3 ± 0.6  15.8 ± 0.6
COC(C)(C)[SiH](C)N>>C=C(C)[SiH](C)N.CO  59.3 ± 0.6  12.9 ± 0.6
CO[C@@H]1N/C(=N\O)C[C@@H]1C>>CC1C=N/C(=N\O)C1.CO  59.7 ± 0.7  22.5 ± 0.7
COC(N)=C=C=C=S>>CO.N=C=C=C=C=S  61.2 ± 2.1  27.7 ± 2.1
COC1(C)C[SiH2]P(C)C1>>CC1=CP(C)[SiH2]C1.CO  64.4 ± 0.7  15.5 ± 0.6
COC1(C)C[SiH2]P(C)C1>>C=C1C[SiH2]P(C)C1.CO  65.9 ± 0.6  17.3 ± 0.6
CN=C=C(OC)[SiH2]C>>C=NC#C[SiH2]C.CO  72.4 ± 0.6  15.8 ± 0.6
CNC(CO)C(C)=N>>C/N=C\C(C)=N.CO  73.1 ± 2.1  24.2 ± 0.6
C=CC(F)(CN)OC>>C=C/C(F)=C\N.CO  78.5 ± 0.6  21.5 ± 0.6